Computed reactions, easiest found (gas phase, electronic energies; relative to separate molecules; products apart, ions in contact; closed-shell steps only; from a machine-learned potential)

{
 "reactant": "C=C1OCC1(F)CN",
 "reactions_kj_mol": [
  {
   "product": "NCC1(F)CCC1=O",
   "barrier": 219,
   "reaction_energy": -73,
   "error": 9,
   "type": "[1,3] shift of a group"
  },
  {
   "product": "C=C(F)CN.C=C=O",
   "barrier": 266,
   "reaction_energy": 26,
   "error": 2,
   "type": "retro-[2+2] cycloaddition"
  },
  {
   "product": "C[C@@]12NC[C@]1(F)CO2",
   "barrier": 295,
   "reaction_energy": 19,
   "error": 2
  },
  {
   "product": "C#CC(F)(CN)CO",
   "barrier": 368,
   "reaction_energy": 41,
   "error": 2
  },
  {
   "product": "C=C1OCC1F.C=N",
   "barrier": 460,
   "reaction_energy": 115,
   "error": 2
  }
 ]
}


{
 "reactant": "C=CC(=O)N(C)OCC",
 "reactions_kj_mol": [
  {
   "product": "C=C/C(O)=N\\C.CC=O",
   "barrier": 213,
   "reaction_energy": -71,
   "error": 3,
   "type": "loss of acetaldehyde"
  },
  {
   "product": "CCON(C)C1=CCO1",
   "barrier": 254,
   "reaction_energy": 157,
   "error": 3,
   "type": "ring closure (ring of 4)"
  },
  {
   "product": "C=CC(=O)N=C.CCO",
   "barrier": 275,
   "reaction_energy": -41,
   "error": 3,
   "type": "loss of ethanol"
  },
  {
   "product": "C=C.C=CC(=O)N(C)O",
   "barrier": 275,
   "reaction_energy": 76,
   "error": 3,
   "type": "loss of ethylene"
  }
 ]
}


{
 "reactant": "C=C1OC1=S.CCNC#CF",
 "reactions_kj_mol": [
  {
   "product": "C=C1OC1([S-])C(F)=C=[NH+]CC",
   "barrier": 22,
   "reaction_energy": -79,
   "error": 3,
   "type": "addition"
  },
  {
   "product": "C=C1OC(NCC)=C(F)C1=S",
   "barrier": 28,
   "reaction_energy": -462,
   "error": 3
  },
  {
   "product": "C=C(C(=O)S)C(F)=C=NCC",
   "barrier": 38,
   "reaction_energy": -367,
   "error": 3
  }
 ]
}


{
 "reactant": "CO[C@@H](CF)[C@@H](C)Cl",
 "reactions_kj_mol": [
  {
   "product": "CO[C@@H](C)[C@H](Cl)CF",
   "barrier": 241,
   "reaction_energy": -1,
   "error": 2
  },
  {
   "product": "C/C=C(/CF)OC.Cl",
   "barrier": 246,
   "reaction_energy": 72,
   "error": 2,
   "type": "loss of hydrogen chloride"
  },
  {
   "product": "C=CC(CF)OC.Cl",
   "barrier": 248,
   "reaction_energy": 87,
   "error": 2,
   "type": "loss of hydrogen chloride"
  },
  {
   "product": "C=C(OC)C(C)Cl.F",
   "barrier": 282,
   "reaction_energy": 27,
   "error": 2,
   "type": "loss of hydrogen fluoride"
  },
  {
   "product": "CC(Cl)/C=C/F.CO",
   "barrier": 312,
   "reaction_energy": 71,
   "error": 2,
   "type": "loss of methanol"
  },
  {
   "product": "CC(Cl)/C=C\\F.CO",
   "barrier": 315,
   "reaction_energy": 70,
   "error": 2,
   "type": "loss of methanol"
  },
  {
   "product": "CO[C@@](C)(F)[C@@H](C)Cl",
   "barrier": 343,
   "reaction_energy": -53,
   "error": 3
  }
 ]
}


{
 "reactant": "CO[C@@H](C)[C@@H]1C[C@H]1Cl",
 "reactions_kj_mol": [
  {
   "product": "COC(C)C/C=C/Cl",
   "barrier": 293,
   "reaction_energy": -27,
   "error": 3
  }
 ]
}


{
 "reactant": "C/N=C1/[C@H](C)C(=N)[C@@H]1N",
 "reactions_kj_mol": [
  {
   "product": "C/N=C(\\[CH-][NH3+])C(C)C#N",
   "barrier": 224,
   "reaction_energy": 106,
   "error": 3
  },
  {
   "product": "C=N[C@]12[C@H](C)[C@@]1(N)[C@@H]2N",
   "barrier": 234,
   "reaction_energy": 130,
   "error": 3
  },
  {
   "product": "CN1[C@H]2[C@@H](N)C(=N)[C@]21C",
   "barrier": 281,
   "reaction_energy": 77,
   "error": 9
  }
 ]
}


{
 "reactant": "C=C(S)CC(C)SC",
 "reactions_kj_mol": [
  {
   "product": "CSC(C)CC(C)=S",
   "barrier": 230,
   "reaction_energy": -17,
   "error": 2,
   "type": "[1,3] hydrogen shift"
  },
  {
   "product": "C=C(C)S.C=CSC",
   "barrier": 252,
   "reaction_energy": 95,
   "error": 2
  },
  {
   "product": "C=C=S.CSC(C)C",
   "barrier": 323,
   "reaction_energy": 101,
   "error": 2
  },
  {
   "product": "C=C=CC(C)SC.S",
   "barrier": 345,
   "reaction_energy": 135,
   "error": 2,
   "type": "loss of hydrogen sulfide"
  },
  {
   "product": "C#CCC(C)SC.S",
   "barrier": 346,
   "reaction_energy": 142,
   "error": 2,
   "type": "loss of hydrogen sulfide"
  },
  {
   "product": "C[C@@H]1C[C@](C)(S)CS1",
   "barrier": 391,
   "reaction_energy": -84,
   "error": 2
  },
  {
   "product": "CS[C@H]1C[C@](C)(S)C1",
   "barrier": 419,
   "reaction_energy": 13,
   "error": 2
  }
 ]
}


{
 "reactant": "BC1=NNS1",
 "reactions_kj_mol": [
  {
   "product": "N=NC1=[S+][BH2-]1",
   "barrier": 102,
   "reaction_energy": -1,
   "error": 8,
   "type": "[1,4] shift of a group"
  },
  {
   "product": "BC#[N+]N[S-]",
   "barrier": 132,
   "reaction_energy": 105,
   "error": 2,
   "type": "ring opening"
  },
  {
   "product": "B1C=NNS1",
   "barrier": 156,
   "reaction_energy": -238,
   "error": 2
  },
  {
   "product": "N=[N+]=C=[BH-]S",
   "barrier": 171,
   "reaction_energy": -124,
   "error": 2
  },
  {
   "product": "[BH2-]=C1[NH+]2N=S12",
   "barrier": 187,
   "reaction_energy": -11,
   "error": 2
  }
 ]
}


{
 "reactant": "C=C(CN)OSC(=O)Cl",
 "reactions_kj_mol": [
  {
   "product": "NCC(=O)COC(=S)Cl",
   "barrier": 165,
   "reaction_energy": -28,
   "error": 3,
   "type": "[3,3] sigmatropic shift"
  },
  {
   "product": "C=C(CNC(=O)Cl)OS",
   "barrier": 186,
   "reaction_energy": -25,
   "error": 3
  },
  {
   "product": "C=C1COC(N)(Cl)SO1",
   "barrier": 261,
   "reaction_energy": 41,
   "error": 3
  },
  {
   "product": "C=COSC(=O)Cl.C=N",
   "barrier": 360,
   "reaction_energy": 114,
   "error": 3
  }
 ]
}


{
 "reactant": "C/C(=C(/F)Br)C(C)(S)Cl",
 "reactions_kj_mol": [
  {
   "product": "CC(=S)/C(C)=C(\\F)Br.Cl",
   "barrier": 152,
   "reaction_energy": 31,
   "error": 3,
   "type": "loss of hydrogen chloride"
  },
  {
   "product": "C/C(S)=C(\\C)C(F)(Cl)Br",
   "barrier": 163,
   "reaction_energy": -9,
   "error": 3,
   "type": "[1,3] shift of a group"
  },
  {
   "product": "C=C(S)/C(C)=C(\\F)Br.Cl",
   "barrier": 169,
   "reaction_energy": 55,
   "error": 3,
   "type": "loss of hydrogen chloride"
  },
  {
   "product": "C/C(Cl)=C(\\C)C(F)(S)Br",
   "barrier": 238,
   "reaction_energy": -5,
   "error": 9,
   "type": "[1,3] shift of a group"
  },
  {
   "product": "C[C@@]1(Cl)S[C@]1(C)[C@H](F)Br",
   "barrier": 249,
   "reaction_energy": -44,
   "error": 9
  }
 ]
}


{
 "reactant": "CC1C(=O)C(C)(C)OBN1O",
 "reactions_kj_mol": [
  {
   "product": "CC1C(=O)C(C)(C)O[BH-]2O[NH+]21",
   "barrier": 199,
   "reaction_energy": 4,
   "error": 3
  },
  {
   "product": "CC1C(=[OH+])C(C)(C)O[BH-]2ON21",
   "barrier": 212,
   "reaction_energy": 210,
   "error": 3
  },
  {
   "product": "C/C=C(\\O)C(C)(C)OBN=O",
   "barrier": 242,
   "reaction_energy": 220,
   "error": 9
  },
  {
   "product": "C=C(C)C(=O)C(C)N(O)BO",
   "barrier": 306,
   "reaction_energy": 51,
   "error": 3
  },
  {
   "product": "CC(O)N1BOC(C)(C)C1=O",
   "barrier": 335,
   "reaction_energy": -241,
   "error": 3
  },
  {
   "product": "C=CC(=O)C(C)(C)OBNO",
   "barrier": 355,
   "reaction_energy": 76,
   "error": 3
  }
 ]
}


{
 "reactant": "CC(=N)CN=O.Cc1n[nH]cc1Cl",
 "reactions_kj_mol": [
  {
   "product": "CC(=[NH2+])CN=O.Cc1[n-]ncc1Cl",
   "barrier": 102,
   "reaction_energy": 89,
   "error": 4,
   "type": "hydrogen transfer between molecules"
  },
  {
   "product": "CC(=N)/C=N\\O[C@@H]1NN=C(C)[C@H]1Cl",
   "barrier": 153,
   "reaction_energy": -47,
   "error": 4,
   "type": "addition"
  },
  {
   "product": "CC1=NN[C@@H](N/C(C)=C\\N=O)[C@@H]1Cl",
   "barrier": 167,
   "reaction_energy": -22,
   "error": 4,
   "type": "addition"
  },
  {
   "product": "CC1=C(Cl)C(/N=C(\\C)CN=O)NN1",
   "barrier": 274,
   "reaction_energy": 78,
   "error": 4,
   "type": "addition"
  }
 ]
}